Easiest reactions found, calculated (electronic energies, gas phase; products apart)

FC1=C2PC2N=C1

| product | barrier (kcal/mol) | reaction energy (kcal/mol) | kind |
|---|---|---|---|
| FC1=CN=CC1=P | 1.5 ± 0.5 | -26.8 ± 0.5 | ring opening |
| FC1=CN=C2PC12 | 39.4 ± 0.5 | -0.8 ± 0.5 | [1,5] hydrogen shift |
| FC1=CNC2P=C12 | 41.6 ± 0.5 | -1.9 ± 0.5 | [1,5] hydrogen shift |
| FC1=CNC2=[PH]=C12 | 47.4 ± 0.5 | 0.5 ± 0.5 | [1,6] hydrogen shift |

CC(O)(S)OC(N)=C=S

| product | barrier (kcal/mol) | reaction energy (kcal/mol) | kind |
|---|---|---|---|
| CC(O)=S.NC(=O)C=S | 15.7 ± 2.1 | -29.9 ± 0.6 |  |
| CC(=O)S.NC(=O)C=S | 17.0 ± 2.1 | -31.8 ± 0.6 |  |

N=CC1(O)CCB1P

| product | barrier (kcal/mol) | reaction energy (kcal/mol) | kind |
|---|---|---|---|
| NC1B(P)CCC1=O | 29.5 ± 0.7 | -28.3 ± 0.6 |  |
| N/C=C(\O)CCB=P | 30.2 ± 0.6 | 1.6 ± 0.6 |  |
| N=C/C(O)=C\CBP | 33.8 ± 0.6 | -3.4 ± 0.6 |  |